[R]C1=CC(=O)OC1=O with formonitrile oxide ([3+2] cycloaddition): computed barriers against R (gas phase, electronic energies; relative to separate molecules; lowest routes found; ±4 kJ/mol)

R = carboxymethyl: C#[N+][O-].O=C(O)CC1=CC(=O)OC1=O → O=C(O)CC1=CC2(OC=NO2)OC1=O

R,barrier / kJ/mol,reaction energy / kJ/mol
isopropenyl,80,-114
carboxymethyl,79,-117
dihydroxyboryl,74,-119
methoxymethyl,80,-116
H,77,-116